Lowest calculated barriers found (gas phase, electronic energies; reactants and products apart; from a machine-learned potential)

From C#CC1CC1=C.FC(F)=S

| product | reaction energy (kJ/mol) | barrier (kJ/mol) | kind |
|---|---|---|---|
| C=C1CC1=C=CC(F)(F)S | -57 ± 3 | 131 ± 9 | addition |
| C=C1CC1/C(F)=C/C(F)=S | -168 ± 3 | 140 ± 3 |  |
| C=C1CC1=C=CSC(F)F | -44 ± 3 | 155 ± 3 | addition |
| C#CC1=C(CSC(F)F)C1 | -29 ± 3 | 168 ± 3 | addition |
| C=C1CC1/C(=C/F)C(F)=S | -152 ± 3 | 185 ± 3 |  |

---

From CC/C=C\CNCC

| product | reaction energy (kJ/mol) | barrier (kJ/mol) | kind |
|---|---|---|---|
| C=CCCC.CC=N | 44 ± 2 | 221 ± 3 |  |
| CCCC1CN1CC | 23 ± 2 | 320 ± 2 |  |
| C.C=C/C=C\NCC | 46 ± 2 | 341 ± 9 | loss of methane |
| CCC[C@@H]1CN[C@H]1C | -2 ± 2 | 410 ± 2 |  |